Lowest calculated barriers found (gas phase, no zero-point energy; relative to separate molecules; products apart, ions in contact; closed-shell steps only; machine-learned potential)

reaction, reaction energy, barrier (kcal/mol)
CCSCNN>>C=NN.CCS,14 ± 1,51 ± 1
CCSCNN>>CCSC=N.N,-16 ± 1,68 ± 1
CCCCC([SiH3])(Br)SC>>Br.CCC/C=C(/[SiH3])SC,17 ± 1,34 ± 1
CCCCC([SiH3])(Br)SC>>CCCC[C-]([SiH3])[S+](C)Br,19 ± 1,35 ± 1
CCCCC([SiH3])(Br)SC>>Br.CCCCC(=[SiH2])SC,37 ± 1,48 ± 1
CCCCC([SiH3])(Br)SC>>CCCCC(Br)[SiH2]SC,-24 ± 1,62 ± 1
CCCCC([SiH3])(Br)SC>>CCC/C=C(\[SiH3])Br.CS,22 ± 1,68 ± 2
C/N=C(\C)N(C)C(C)=O>>C=C([O-])/[N+](C)=C(/C)NC,30 ± 1,34 ± 1
N[C@H]1C[C@@]1(N)Br>>C=C(N)C=[NH2+].[Br-],-1 ± 1,23 ± 1
N[C@H]1C[C@@]1(N)Br>>N=C(Br)CCN,-15 ± 1,57 ± 2
C[C@@H](F)[C@@H](C)[C@@](C)(N)NN>>C/C(=N\N)[C@H](C)[C@@H](C)F.N,2 ± 1,53 ± 1
C[C@@H](F)[C@@H](C)[C@@](C)(N)NN>>C/C(=N/N)[C@H](C)[C@@H](C)F.N,5 ± 1,57 ± 1
C[C@@H](F)[C@@H](C)[C@@](C)(N)NN>>C=C[C@@H](C)[C@@](C)(N)NN.F,16 ± 1,58 ± 1
C[C@@H](F)[C@@H](C)[C@@](C)(N)NN>>CC(=N)[C@H](C)[C@@H](C)F.NN,15 ± 1,60 ± 1
C[C@@H](F)[C@@H](C)[C@@](C)(N)NN>>C=C(NN)[C@H](C)[C@@H](C)F.N,12 ± 1,69 ± 1
C[C@@H](F)[C@@H](C)[C@@](C)(N)NN>>C[C-]([NH3+])[C@H](C)[C@@H](C)F.N=N,79 ± 1,83 ± 1
CC12O[S+]1[C-]2CF>>CC(=O)C(=S)CF,-25 ± 1,25 ± 2
CC12O[S+]1[C-]2CF>>CC1=C(F)CSO1,-11 ± 1,83 ± 1
C=C=C1[C@H](N)[C@@H]1NC>>C=C=CC(C=N)NC,-19 ± 1,42 ± 1
BN(N)/C=N/C>>C[N+]1=CN(N)[BH2-]1,11 ± 1,22 ± 1
C=C1C=NOC(=C=O)/C1=C/O>>C=C1C=NC(=O)C(=O)/C1=C/O,-60 ± 1,22 ± 2
C=C1C=NOC(=C=O)/C1=C/O>>CC1=C(C=O)C(=C=O)ON=C1,-10 ± 1,26 ± 1
C=C1C=NOC(=C=O)/C1=C/O>>O=C1C[C@]23C=NO[C@]12/C3=C/O,26 ± 1,62 ± 1
C=C1C=NOC(=C=O)/C1=C/O>>C=C1C=NOC(=C=O)C1C=O,-2 ± 1,68 ± 1
C=C1C=NOC(=C=O)/C1=C/O>>C=C1C(=C=C=O)[C@H](O)[C@H]1N=O,36 ± 1,71 ± 2
CCC(=O)C(N)C(C)=O>>CCC(=O)/C(N)=C(/C)O,0 ± 1,58 ± 1
CCC(=O)C(N)C(C)=O>>CCC(=O)[C@H]1N[C@@]1(C)O,16 ± 1,65 ± 1
CCC(=O)C(N)C(C)=O>>C=C(O)C(N)C(=O)CC,10 ± 1,71 ± 1
CCC(=O)C(N)C(C)=O>>C/C=C(/O)C(N)C(C)=O,8 ± 1,71 ± 1
Br[C@H]1C[C@H]1Br.CC1SNC1=O>>C[C@H](SN)C(=O)[C@@H]1[C@@H](Br)[C@H]1Br,-20 ± 1,65 ± 1
C1=CNOCC1.NC(O)OCF>>N[C@H](OCF)O[C@@H]1CCCON1,-16 ± 1,31 ± 1
C1=CNOCC1.NC(O)OCF>>O[C@H](N[C@@H]1CCCON1)OCF,-17 ± 1,51 ± 1
C1=CNOCC1.NC(O)OCF>>N[C@H](OCF)O[C@H]1CCONC1,-14 ± 1,59 ± 1